[R]CC=[N+]=[N-] ([1,4] hydrogen shift): calculated barriers for 7 substituents R (gas phase, electronic energies; closed-shell steps only; lowest routes found; machine-learned potential)

R = 4-cyanophenyl: N#Cc1ccc(CC=[N+]=[N-])cc1 → N#Cc1ccc(/C=C/N=N)cc1

barrier, kcal/mol
[N-]=[N+]=CCc1ccc(F)cc1 → N=N/C=C/c1ccc(F)cc1: 49.6 ± 0.8
N#Cc1ccc(CC=[N+]=[N-])cc1 → N#Cc1ccc(/C=C/N=N)cc1: 50.6 ± 0.8
[N-]=[N+]=CCB(O)O → N=N/C=C/B(O)O: 51.2 ± 0.5
CCCC=[N+]=[N-] → CC/C=C/N=N: 53.1 ± 0.4
CC(C)(C)CC=[N+]=[N-] → CC(C)(C)/C=C/N=N: 53.7 ± 0.6
[N-]=[N+]=CCBr → N=N/C=C/Br: 56.2 ± 0.4
CS(=O)(=O)CC=[N+]=[N-] → CS(=O)(=O)/C=C/N=N: 58.7 ± 0.6